Loss of methanethiol: 6 computed examples (gas phase, electronic energies; products apart; closed-shell steps only)

(barrier, reaction energy; kJ/mol)
- CN(CN)C(C)(C)S → CC(C)=NCN.CS: 353 ± 2, 41 ± 2
- CSC1NC(C)=CC1=O → CC1=CC(=O)C=N1.CS: 230 ± 3, 133 ± 3
- CSC1[C@@H](C)[C@@H]1C → CC1=CC1C.CS: 376 ± 2, 194 ± 2
- CSC(C)(F)CF → C=C(F)CF.CS: 312 ± 9, 112 ± 2
- CCC(C)(CS)CBr → C/C=C(/C)CBr.CS: 346 ± 9, 93 ± 2
- CCC(S)SC → CCC=S.CS: 167 ± 2, 91 ± 2